Loss of hydrogen cyanide: 4 computed examples (gas phase, electronic energies; products apart; closed-shell steps only; machine-learned potential, ±0.6 kcal/mol)

reaction energy, barrier in kcal/mol
C=NC(C#N)(CC=N)C(=C)Cl>>C#N.C=C(Cl)C(=C=N)CC=N  21.4  55.1
C=NC1CC=C1C=O>>C#N.O=CC1=CCC1  2.3  48.5
C=C=C(CN=C)SC>>C#N.C=CC(=C)SC  -13.6  43.0
C=NC=C=NS>>C#CNS.C#N  18.6  55.8